Computed reactant, transition state and product (gas phase, electronic energies; from a machine-learned potential, ±0.03 eV)

N[C@@]12CC[C@]1(Cl)O2 → NC1(Cl)CCC1=O

13
reactant, positions in Å
N 0.697 0.727 -1.684
C 0.057 0.338 -0.515
C -0.607 -1.001 -0.214
C -0.204 -0.816 1.291
C 0.380 0.532 0.891
Cl 1.690 1.345 1.666
O -0.664 1.314 0.337
H 1.189 1.600 -1.554
H 0.047 0.825 -2.453
H -0.103 -1.841 -0.684
H -1.674 -1.023 -0.417
H 0.555 -1.527 1.604
H -1.010 -0.760 2.019

13
transition state, 0.41 eV above the reactant
N 0.439 0.769 -1.724
C 0.127 0.210 -0.602
C -0.622 -1.029 -0.207
C -0.202 -0.748 1.275
C 0.269 0.667 0.816
Cl 2.065 1.047 1.282
O -0.577 1.626 0.888
H 1.011 1.602 -1.697
H 0.040 0.485 -2.602
H -0.219 -1.932 -0.663
H -1.691 -0.966 -0.396
H 0.602 -1.399 1.606
H -1.011 -0.707 1.998

13
product, -1.15 eV relative to the reactant
N 0.091 0.942 -1.605
C 0.438 0.249 -0.437
C -0.220 -1.115 -0.131
C -0.538 -0.647 1.317
C -0.175 0.768 0.878
Cl 2.248 0.117 -0.121
O -0.380 1.871 1.284
H 0.351 1.916 -1.542
H 0.496 0.535 -2.436
H 0.425 -1.979 -0.232
H -1.119 -1.231 -0.733
H 0.169 -1.027 2.053
H -1.554 -0.773 1.682

Changing bonds at start, saddle and product (Å; atoms numbered as listed): C2–O7 1.48, 2.17, 2.50; C5–Cl6 1.73, 1.89, 2.70; C2–Cl6 2.91, 2.83, 1.84


C=[O+]C.O=C=NCCO → C=O.C[O+]=C=NCCO (substitution at carbon)

19
reactant, positions in Å
C 1.785 -1.431 2.607
N 1.703 -1.239 1.177
C 0.988 -0.716 0.383
O 0.377 -0.256 -0.520
C 1.507 -0.143 3.345
O 0.213 0.282 2.954
H 1.059 -2.190 2.894
H 2.781 -1.795 2.844
H 2.260 0.605 3.085
H 1.559 -0.341 4.416
H -0.029 1.052 3.468
C -2.656 1.290 -3.962
O -1.851 0.357 -3.923
C -1.034 0.100 -2.698
H -2.788 1.949 -3.105
H -3.213 1.414 -4.884
H -1.293 0.835 -1.946
H -0.008 0.178 -3.030
H -1.287 -0.910 -2.406

19
transition state, 0.67 eV above the reactant
C 1.584 -1.326 2.244
N 1.588 -0.913 0.858
C 1.177 -0.141 0.075
O 0.855 0.598 -0.822
C 1.382 -0.126 3.141
O 0.188 0.500 2.713
H 0.772 -2.039 2.365
H 2.527 -1.821 2.453
H 2.236 0.550 3.058
H 1.311 -0.483 4.170
H -0.004 1.238 3.295
C -2.847 0.582 -3.664
O -1.959 -0.207 -3.396
C -0.540 0.193 -2.035
H -2.934 1.544 -3.149
H -3.578 0.333 -4.435
H -1.173 0.924 -1.565
H 0.099 0.476 -2.850
H -0.612 -0.842 -1.755

19
product, 0.21 eV relative to the reactant
C 1.627 -1.583 2.156
N 1.579 -1.107 0.791
C 1.423 -0.500 -0.172
O 1.350 0.106 -1.249
C 1.423 -0.419 3.101
O 0.216 0.196 2.715
H 0.830 -2.316 2.250
H 2.590 -2.066 2.299
H 2.267 0.271 3.035
H 1.381 -0.827 4.112
H -0.031 0.854 3.368
C -3.442 1.150 -3.534
O -2.426 0.924 -2.917
C -0.022 0.409 -1.807
H -4.005 2.080 -3.386
H -3.839 0.434 -4.263
H -0.509 1.081 -1.114
H 0.200 0.880 -2.753
H -0.541 -0.531 -1.929

Bond lengths, start to saddle to product (Å; atoms in order): O13–C14 1.49, 2.01, 2.70; O4–C14 2.62, 1.89, 1.51


N#C[C@@H]1CC[C@]1(O)CN → N=C=CCCC(=O)CN

19
reactant, positions in Å
N -0.854 2.826 -1.610
C -1.012 1.980 -0.835
C -1.159 0.896 0.123
C -0.487 1.022 1.513
C -0.125 -0.476 1.422
C -0.328 -0.405 -0.096
O -1.032 -1.512 -0.611
C 0.954 -0.169 -0.871
N 1.845 -1.306 -0.690
H -2.209 0.627 0.222
H -1.131 1.341 2.328
H 0.389 1.665 1.472
H -0.893 -1.104 1.870
H 0.860 -0.790 1.752
H -1.168 -1.374 -1.553
H 0.685 0.036 -1.917
H 1.448 0.727 -0.493
H 1.399 -2.149 -1.024
H 2.695 -1.180 -1.221

19
transition state, 2.75 eV above the reactant
N -1.458 1.129 -2.047
C -1.333 1.432 -0.894
C -1.379 1.218 0.445
C -0.365 0.959 1.549
C -0.257 -0.560 1.326
C -0.226 -0.516 -0.195
O -0.977 -1.117 -1.039
C 1.109 -0.057 -0.772
N 1.968 -1.239 -0.661
H -2.383 0.915 0.733
H -0.745 1.246 2.527
H 0.581 1.468 1.394
H -1.160 -1.060 1.670
H 0.624 -1.059 1.732
H -1.233 -0.208 -1.789
H 0.953 0.291 -1.795
H 1.559 0.745 -0.195
H 1.677 -1.936 -1.335
H 2.925 -0.997 -0.872

19
product, 0.65 eV relative to the reactant
N -1.073 2.657 -1.480
C -1.306 1.992 -0.474
C -1.493 1.385 0.673
C -0.408 0.598 1.362
C -0.477 -0.903 1.043
C -0.265 -1.149 -0.430
O -1.123 -1.626 -1.141
C 1.064 -0.721 -1.039
N 2.182 -0.901 -0.120
H -2.496 1.385 1.077
H -0.500 0.730 2.439
H 0.572 0.979 1.081
H -1.449 -1.314 1.310
H 0.303 -1.415 1.607
H -1.207 2.151 -2.354
H 1.154 -1.242 -1.996
H 0.975 0.346 -1.257
H 2.431 -1.879 -0.054
H 2.999 -0.415 -0.460

Bond lengths, start to saddle to product (Å; atoms in order): C3–C6 1.56, 2.18, 3.03; O7–H15 0.96, 1.21, 3.97; N1–H15 4.21, 1.38, 1.02